Calculated reactions, lowest barriers found (gas phase, no zero-point energy; products apart; closed-shell steps only; from a machine-learned potential)

Reactions of CC/C(C)=C(/Cl)C1(C)CO1
  CCC(C)/C(Cl)=C(/C)C=O   reaction energy -22 ± 1 kcal/mol, barrier 53 ± 2 kcal/mol
  C=[O+][C-](C)/C(Cl)=C(/C)CC   reaction energy 43 ± 1 kcal/mol, barrier 59 ± 2 kcal/mol  (ring opening)
  C=C(CO)/C(Cl)=C(/C)CC   reaction energy -7 ± 1 kcal/mol, barrier 62 ± 1 kcal/mol
  C/C=C(C)/C(Cl)=C(\C)CO   reaction energy -9 ± 1 kcal/mol, barrier 64 ± 1 kcal/mol
  C=C(CC)/C(Cl)=C(\C)CO   reaction energy -7 ± 1 kcal/mol, barrier 74 ± 1 kcal/mol


Reactions of CCN(S)CCF
  C=CN(S)CC.F   reaction energy 7 ± 1 kcal/mol, barrier 64 ± 1 kcal/mol  (loss of hydrogen fluoride)
  C=C.FCCNS   reaction energy 21 ± 1 kcal/mol, barrier 76 ± 1 kcal/mol  (loss of ethylene)
  C=CF.CCNS   reaction energy 19 ± 1 kcal/mol, barrier 77 ± 1 kcal/mol